Calculated reaction energies (gas phase, no zero-point energy; reactants and products apart; closed-shell steps only; from a machine-learned potential)

C#[N+][O-].O=C(Cl)Cc1cccs1
1. ClC1(Cc2cccs2)OC=NO1; ΔE -30.0 ± 0.9 kcal/mol
2. O=C(CO/N=C\Cl)c1cccs1; ΔE -18.4 ± 0.8 kcal/mol

COC(=N)C(C)F
1. CNC(=O)C(C)F; ΔE -17.8 ± 0.5 kcal/mol
2. C=CC(=N)OC.F; ΔE +14.5 ± 0.5 kcal/mol
3. CO/C(N)=C(/C)F; ΔE +18.5 ± 0.5 kcal/mol
4. CO[C@@]1(N)C[C@H]1F; ΔE +29.9 ± 0.5 kcal/mol
5. C=O.CC(F)[C]N; ΔE +56.5 ± 0.5 kcal/mol
6. COC(C)C(=N)F; ΔE +7.4 ± 0.5 kcal/mol

NC(=O)CC(=O)Cl.c1c[nH]cn1
1. NC(=O)CC(O)(Cl)n1ccnc1; ΔE -10.0 ± 0.8 kcal/mol
2. O=C(Cl)CC(=O)NC1CNC=N1; ΔE -1.8 ± 0.8 kcal/mol

C#CCC(=O)Cl.C=CO
1. C#CCC(O)(Cl)CC=O; ΔE -20.6 ± 0.6 kcal/mol
2. C#CCC(=O)OC=C.Cl; ΔE -8.3 ± 0.6 kcal/mol
3. C=C(CC=O)CC(=O)Cl; ΔE -48.0 ± 0.6 kcal/mol
4. C#C/C=C(\Cl)OC(C)O; ΔE -7.1 ± 0.6 kcal/mol

CSCC(=O)Cl.c1ccoc1
1. CSCC(=O)[C@@H]1OC=C[C@@H]1Cl; ΔE -0.2 ± 0.8 kcal/mol
2. CS/C=C(/Cl)OC1CC=CO1; ΔE +16.0 ± 0.8 kcal/mol
3. CSCC(=O)c1ccoc1.Cl; ΔE -4.8 ± 0.8 kcal/mol
4. CS[C@@H](C(=O)Cl)[C@H]1C=CCO1; ΔE -4.4 ± 0.8 kcal/mol

CO/C=C\C(C)=C(/N)Cl
1. COC/C=C(/C)C(=N)Cl; ΔE -1.0 ± 0.6 kcal/mol
2. C/C(=C/C=O)C(C)(N)Cl; ΔE -18.5 ± 0.6 kcal/mol

C#CC1C=C(OC)CC1=C
1. C=C1C=C(OC)[C@@H]2C(=C)[C@H]12; ΔE -1.4 ± 0.4 kcal/mol
2. C#C[C@@]12C=C(OC)C[C@@H]1C2; ΔE +3.8 ± 0.4 kcal/mol
3. COC1=CC2=C(CC=C2)C1; ΔE -32.6 ± 0.4 kcal/mol

CC(=O)NCC(=O)Cl.c1c[nH]cn1
1. CC(=O)NCC(O)(Cl)n1ccnc1; ΔE -8.9 ± 0.9 kcal/mol